Computed activation energies (gas phase, electronic energies; from a machine-learned potential, ±0.7 kcal/mol)

reaction, barrier (kcal/mol)
COCC(=O)CCC(=O)Br>>Br.COCC(=O)CC=C=O,44.1
COCC(=O)CCC(=O)Br>>COCC1(O)CC=C(Br)O1,46.7
COCC(=O)CCC(=O)Br>>CO/C=C1/CCC(O)(Br)O1,58.1
COCC(=O)CCC(=O)Br>>C=C(O)CCC(=O)Br.C=O,63.3
COCC(=O)CCC(=O)Br>>COCC(=O)C/C=C(/O)Br,81.2